Easiest reactions found, calculated (electronic energies, gas phase; products apart; ±0.02 eV)

From OC1=N[C@@H](F)[C@@H]1O
  O/C=C(O)/N=C/F   activation energy 1.14 eV   reaction energy -0.15 eV  (ring opening)
  O=C1N[C@@H](F)[C@@H]1O   activation energy 2.12 eV   reaction energy -0.72 eV  ([1,3] hydrogen shift)
  O/C=C(O)\N=C/F   activation energy 2.21 eV   reaction energy -0.05 eV  (ring opening)
  O[C@H]1C=N[C@]1(O)F   activation energy 2.55 eV   reaction energy 0.09 eV  ([1,3] shift of a group)
  F.OC1=CN=C1O   activation energy 3.04 eV   reaction energy 2.05 eV  (loss of hydrogen fluoride)
  O[C@@]12N[C@@H](F)[C@@H]1O2   activation energy 3.11 eV   reaction energy 1.00 eV
  O=C=NC(F)CO   activation energy 3.25 eV   reaction energy -1.08 eV